Lowest calculated barriers found (gas phase, no zero-point energy; products apart; closed-shell steps only)

From C=C1CN(C)C(C)N1

| product | barrier (kcal/mol) | reaction energy (kcal/mol) | kind |
|---|---|---|---|
| C=CNC(=C)CNC | 69.4 ± 0.6 | 12.0 ± 0.6 |  |
| CC1=NC(C)N(C)C1 | 76.1 ± 0.6 | -9.3 ± 0.6 |  |
| C/C=N/C.N=C1CC1 | 76.3 ± 0.6 | 45.0 ± 0.6 |  |
| C=C(CNC)/N=C/C | 79.5 ± 2.1 | 11.5 ± 0.6 |  |

From CNCC1=CCC(O)=C1C

| product | barrier (kcal/mol) | reaction energy (kcal/mol) | kind |
|---|---|---|---|
| CNCC1=C(C)C(O)=CC1 | 34.3 ± 0.7 | -0.8 ± 0.7 | [1,5] hydrogen shift |
| CNCC1=C(C)C(O)C=C1 | 37.4 ± 0.7 | 6.8 ± 0.7 | [1,5] hydrogen shift |
| C=C1CCC(O)=C1C.C=N | 54.7 ± 0.7 | 13.2 ± 0.7 |  |
| CNCC1=CCC(=O)C1C | 65.9 ± 0.7 | -8.3 ± 0.7 |  |
| CNCC1=C2CC2(O)CC1 | 124.0 ± 0.7 | 54.6 ± 0.7 |  |

From CC[C@H](Cl)C1=C(CBr)C[C@@H]1C

| product | barrier (kcal/mol) | reaction energy (kcal/mol) | kind |
|---|---|---|---|
| C=C(CBr)/C(=C/C)C(Cl)CC | 36.9 ± 0.8 | -1.9 ± 0.8 | ring opening |
| C/C=C\C1=C(CBr)CC1C.Cl | 52.8 ± 0.8 | 16.2 ± 0.8 | loss of hydrogen chloride |
| C=C.C[C@H]1C[C@H](CBr)/C1=C\Cl | 64.3 ± 0.8 | 28.8 ± 0.8 | loss of ethylene |
| C[C@H]1C[C@]2(CBr)CC[C@H](Cl)[C@@H]12 | 107.3 ± 0.8 | 10.3 ± 0.8 |  |

From CSC(=O)C/C(C)=[O+]\[BH-](C)C

| product | barrier (kcal/mol) | reaction energy (kcal/mol) | kind |
|---|---|---|---|
| C=C(O)SC.C=C=O.CBC | 64.8 ± 0.8 | 57.5 ± 0.8 |  |
| C=C(CC(=O)SC)[OH+][BH-](C)C | 71.8 ± 0.8 | 15.8 ± 0.8 | [1,3] hydrogen shift |